Isomers, calculated energies in kJ/mol (electronic energies, gas phase; best shapes found; machine-learned potential, ±3 kJ/mol)

| isomer | energy |
|---|---|
| N[C@H]1OCC(=O)S[C@@H]1Br | 0 |
| NC1=C(Br)SC(O)CO1 | 42 |
| O[C@H]1CO[C@@H](C(=S)Br)N1 | 74 |
| N[C@H]1OC=CO[C@]1(S)Br | 78 |
| NC(OCC=O)C(=S)Br | 98 |
| NC1=C(Br)SOCCO1 | 112 |
| O=CCO[C@H]1N[C@]1(S)Br | 184 |

| isomer | energy |
|---|---|
| COCCOS(C)(=O)=O | 0 |
| C=S(=O)(O)OCCOC | 189 |
| COCC1OS1(C)(=O)O | 272 |